Calculated relative energies of isomers, kcal/mol (gas phase, no zero-point energy; best shapes found; ±0.6 kcal/mol)

| isomer | energy |
|---|---|
| CC(=O)CC(C)C#N | 0.0 |
| CC1CC(=O)CC1=N | 2.6 |
| CC1CC(O)=CC1=N | 6.6 |
| C=C1CC(C)C(=N)O1 | 8.9 |
| C=C(O)CC(C)C#N | 11.1 |
| C=C(O)CN=C=CC | 45.1 |

| isomer | energy |
|---|---|
| C=C1CC(C)C(=O)N1 | 0.0 |
| CC1=NC(=O)C(C)C1 | 3.6 |
| C=C1CC(C)C(O)=N1 | 12.9 |
| C=C(CCC)N=C=O | 14.9 |
| C=C1CC(C)=C(O)N1 | 27.2 |
| CC1=[NH+]C([O-])=C(C)C1 | 33.6 |
| C=C1[CH-]C(C)C(=O)[NH2+]1 | 74.5 |

| isomer | energy |
|---|---|
| CC(=O)CCB(C=S)CN | 0.0 |
| C/C(O)=C/CB(C=S)CN | 8.8 |
| C=C(O)CCB(C=S)CN | 12.1 |

| isomer | energy |
|---|---|
| CC(=N)C(C)CC=N | 0.0 |
| C=CNC(C)(N)C=C | 16.3 |
| C/C=N/[C@]1(C)N[C@@H]1C | 16.8 |
| C=CN[C@]1(C)N[C@@H]1C | 23.4 |